Isomers, calculated energies in kcal/mol (electronic energies, gas phase; best shapes found)

isomer,energy
S[C@]12CPC[C@H]1OC=N2,0.0
O=CNC1(S)C=CPC1,3.4 ± 0.6
[S-][C@]12CPC[C@H]1OC=[NH+]2,22.4 ± 0.6
C1PC[C@]23SN2CO[C@H]13,25.7 ± 0.6
C=PCC1OCN=C1S,27.6 ± 0.7

---

isomer,energy
CCC1(OC)CNCC1=N,0.0
CCC(C#N)(CNC)OC,0.9 ± 0.7
C=C(N)C(C=N)(CC)OC,7.7 ± 0.7
C=NCC(C=N)(CC)OC,16.7 ± 0.7

---

isomer,energy
CC(CF)OC(=O)C[N+](=O)[O-],0.0
CC(CF)OC(=O)CON=O,0.7 ± 0.8
CC(CF)OC(=O)/C=[N+](/[O-])O,5.6 ± 0.8
C=[N+]([O-])OC(=O)OC(C)CF,16.1 ± 0.8

---

isomer,energy
CC(=O)OCC(=O)OC(C)C,0.0
C=C(O)OCC(=O)OC(C)C,28.7 ± 0.5
CC(=O)O/C=C(/O)OC(C)C,31.0 ± 0.4

---

isomer,energy
C=C=C(N)C(=O)N=N,0.0
C#C/C(N)=C(\O)N=N,8.6 ± 0.6
C=C=C([NH-])C(O)=[N+]=N,41.5 ± 2.1

---

isomer,energy
CC(Cc1cccs1)OC(=O)CCCO,0.0
C[C@H]1C=C2SC=C[C@H]2[C@@](O)(CCCO)O1,29.7 ± 1.1
C[C@H]1C[C@@H]2SC=C[C@H]2O/C(=C\CCO)O1,43.1 ± 1.1

---

isomer,energy
CC(CS)OC(=O)COC(F)(F)F,0.0
C[C@H]1CS[C@@](O)(COC(F)(F)F)O1,3.0 ± 0.9
CC(CS)O/C(O)=C\OC(F)(F)F,28.2 ± 0.9

---

isomer,energy
O=C1CC(=O)SO1,0.0
O=c1cc(O)so1,7.3 ± 0.5
O=C=CC(=O)OS,21.2 ± 0.5
OC1=C=C(O)SO1,51.1 ± 0.5

---

isomer,energy
NC1=CC=NC1,0.0
C=NCC=C=N,35.6 ± 0.4
C=NCC#CN,46.2 ± 0.4
C=N/C=C\[C]N,58.0 ± 0.4
CN1CC1=C=N,62.8 ± 0.4
C1#CNCNC1,73.0 ± 0.4
N[C]C12CN1C2,82.2 ± 0.4

---

isomer,energy
C[C@]12CC=N[C@H]1/C(=C\F)S2,0.0
CC1=CN(C(F)=C=S)CC1,20.3 ± 0.7
CC1(SC#CF)C=NCC1,36.3 ± 0.7